Easiest reactions found, calculated (gas phase, electronic energies; relative to the pair in contact; products in contact; closed-shell steps only; machine-learned potential, ±0.8 kcal/mol)

reaction, reaction energy, barrier (kcal/mol)
C=[N+]([O-])[O-].CC(C)(C)C1CN1>>C=C([NH-])C(C)(C)C.C[N+](=O)[O-]  0.9  71.5